Computed activation energies (gas phase, electronic energies; relative to separate molecules; from a machine-learned potential)

reactant: CC1CN[CH:1]=C(N=[S:2])C1
product: C[C@@H]1CN[C@H:1]2C(=N[S:2]2)C1
bonds: formed C1–S2
barrier: 15.0 ± 2.1 kcal/mol

reactant: CC1CNC=C(N=[S:1])[CH2:2]1
product: CC1C[NH+]=CC([N-][SH:1])=[CH:2]1
bonds: broken C2–H3; formed S1–H3
barrier: 40.7 ± 2.1 kcal/mol

reactant: CC1CC(N=[S:2])=C[NH:1]C1
product: CC1C/C(=N/[SH:2])C=[N:1]C1
bonds: broken N1–H3; formed S2–H3
barrier: 52.1 ± 2.1 kcal/mol

reactant: C[CH:1]1[CH2:2][NH:3]C=C(N=S)[CH2:4]1
product: C[CH:1]=[CH2:2].S=NC(C=[NH:3])=[CH2:4]
bonds: broken C1–C4, C2–N3
barrier: 68.2 ± 2.1 kcal/mol

reactant: CC1CNC=C([N:1]=S)[CH2:2]1
product: CC1C[NH+]=CC([NH:1][S-])=[CH:2]1
bonds: broken C2–H3; formed N1–H3
barrier: 68.9 ± 2.1 kcal/mol

---

reactant: CC(C=N)[CH:1]=[S:2].CCCO[SiH3:3]
product: CCCO[SiH2:3][S:2][CH2:1]C(C)C=N
bonds: broken Si3–H4; formed C1–H4, S2–Si3
barrier: 22.0 ± 0.8 kcal/mol

---

reactant: CC1=C=[C:1](N)[CH2:2][O:3][NH:4]1
product: CC(C#[C:1]N)=[NH:4].[CH2:2]=[O:3]
bonds: broken C1–C2, O3–N4
barrier: 18.9 ± 0.6 kcal/mol

reactant: CC1=C=C([NH2:1])CO[NH:2]1
product: CC1=C=C([NH-:1])CO[NH2+:2]1
bonds: broken N1–H3; formed N2–H3
barrier: 53.3 ± 0.7 kcal/mol